Computed reactant, transition state and product (gas phase, electronic energies; ±0.7 kcal/mol)

C=C1CC(=N)OC1C → C=CC(=C)CC(N)=O

Start (Å)
C -2.175 0.430 -0.004
C -0.897 0.120 0.189
C -0.329 -0.957 1.062
C 1.102 -0.527 1.250
N 1.915 -1.029 2.072
O 1.401 0.494 0.395
C 0.272 0.842 -0.431
C 0.549 0.421 -1.861
H -2.460 1.252 -0.647
H -2.969 -0.130 0.469
H -0.342 -1.930 0.567
H -0.832 -1.063 2.019
H 2.820 -0.570 2.000
H 0.156 1.923 -0.367
H 0.648 -0.662 -1.924
H -0.274 0.731 -2.503
H 1.470 0.878 -2.217

Saddle point (Å), 61.6 kcal/mol above the start
C -2.260 0.837 0.141
C -1.015 0.363 0.141
C -0.497 -0.763 1.030
C 0.978 -0.435 1.125
N 1.830 -1.320 0.611
O 1.228 0.786 1.277
C 0.071 0.922 -0.684
C 0.796 0.058 -1.530
H -2.550 1.659 -0.498
H -3.020 0.400 0.773
H -0.654 -1.753 0.605
H -0.984 -0.708 2.003
H 2.752 -0.880 0.632
H 0.256 1.986 -0.669
H 1.413 -0.694 -0.721
H 0.211 -0.752 -1.960
H 1.501 0.516 -2.211

Product (Å), -3.5 kcal/mol from the start
C -1.965 1.275 0.510
C -0.964 0.597 -0.064
C -0.441 -0.673 0.542
C 0.958 -0.512 1.122
N 1.772 -1.594 0.958
O 1.320 0.493 1.693
C -0.355 1.083 -1.301
C 0.629 0.473 -1.970
H -2.339 2.191 0.072
H -2.423 0.936 1.428
H -0.452 -1.477 -0.196
H -1.088 -0.974 1.366
H 2.644 -1.593 1.458
H -0.750 2.018 -1.680
H 1.409 -2.468 0.633
H 1.070 -0.453 -1.629
H 1.032 0.901 -2.876

Bond lengths, start to saddle to product (Å; atoms in order): O6–C7 1.44, 2.28, 3.48; C8–H15 1.09, 1.26, 4.00; N5–H15 4.21, 1.53, 1.00


CC(=O)CC(CCl)OC(C)=O → CC(=O)/C=C/CCl.CC(=O)O (loss of acetic acid)

Start (Å)
C -0.340 3.262 1.149
C -0.106 1.789 1.016
O -0.173 0.982 1.906
O 0.194 1.460 -0.259
C 0.436 0.057 -0.493
C -0.888 -0.684 -0.622
C 1.275 0.046 -1.753
Cl 1.753 -1.618 -2.158
C -0.850 -2.176 -0.334
C -0.061 -2.627 0.869
O -1.487 -2.948 -1.011
H -0.583 3.495 2.179
H 0.551 3.806 0.840
H -1.155 3.562 0.493
H 1.013 -0.329 0.345
H -1.566 -0.271 0.128
H -1.329 -0.533 -1.606
H 2.182 0.624 -1.611
H 0.717 0.444 -2.597
H -0.144 -1.911 1.685
H 0.991 -2.698 0.593
H -0.409 -3.609 1.177

Saddle point (Å), 45.1 kcal/mol above the start
C -0.577 3.092 1.182
C -0.496 1.714 0.606
O -1.494 0.946 0.754
O 0.564 1.381 -0.003
C 0.653 -0.294 -0.763
C -0.574 -0.997 -0.674
C 1.117 0.229 -2.089
Cl 1.820 -1.148 -2.979
C -0.701 -2.202 0.163
C 0.289 -2.406 1.288
O -1.596 -3.004 -0.029
H -0.727 3.015 2.256
H 0.328 3.650 0.965
H -1.445 3.596 0.761
H 1.458 -0.588 -0.104
H -1.203 -0.044 0.136
H -1.189 -1.014 -1.568
H 1.890 0.980 -1.983
H 0.288 0.614 -2.673
H 0.432 -1.494 1.870
H 1.258 -2.700 0.882
H -0.076 -3.199 1.932

Product (Å), 8.7 kcal/mol from the start
C -0.388 3.497 1.468
C -0.111 2.254 0.683
O -1.130 1.380 0.758
O 0.889 2.033 0.046
C 0.634 -0.974 -1.141
C -0.575 -1.515 -0.940
C 0.982 -0.173 -2.344
Cl 2.328 -0.968 -3.218
C -0.947 -2.311 0.256
C 0.099 -2.596 1.301
O -2.087 -2.717 0.367
H -0.580 3.238 2.506
H 0.459 4.168 1.396
H -1.283 3.977 1.078
H 1.424 -1.098 -0.411
H -0.882 0.612 0.220
H -1.366 -1.399 -1.672
H 1.328 0.815 -2.060
H 0.148 -0.101 -3.036
H 0.485 -1.667 1.723
H 0.939 -3.134 0.863
H -0.349 -3.194 2.088

Bond lengths, start to saddle to product (Å; atoms in order): O4–C5 1.44, 1.84, 3.24; C6–H16 1.09, 1.40, 2.44; O3–H16 2.58, 1.20, 0.97